Calculated reactions (gas phase, no zero-point energy; closed-shell steps only; from a machine-learned potential)

C=C(O)[SiH](C)CC
* CC[SiH](C)C(C)=O, barrier 250 ± 2 kJ/mol  ([1,3] hydrogen shift)
* C=C[Si](C)(O)CC, barrier 272 ± 2 kJ/mol
* C#C[SiH](C)CC.O, barrier 322 ± 2 kJ/mol  (loss of water)
* C=C=[Si](C)CC.O, barrier 357 ± 2 kJ/mol  (loss of water)

---

C/N=C(\C#N)C1CC1
* C=NC(=C=N)C1CC1, barrier 242 ± 2 kJ/mol  ([1,5] hydrogen shift)
* C=CC/C(C#N)=N/C, barrier 259 ± 9 kJ/mol
* C/N=C1\C(=N)[C@@H]2C[C@H]12, barrier 442 ± 2 kJ/mol

---

CC(C)C(N)(F)C1=CN1
* CC(C)C(=N)C1=CN1.F, barrier 162 ± 3 kJ/mol  (loss of hydrogen fluoride)
* CC(C)C(=N)F.[C-]1=C[NH2+]1, barrier 171 ± 3 kJ/mol
* CC(C)=C(N)C1=CN1.F, barrier 198 ± 3 kJ/mol  (loss of hydrogen fluoride)
* CC(C)[C@@](N)(F)[C@H]1C=N1, barrier 329 ± 9 kJ/mol  ([1,3] hydrogen shift)
* C1=CN1.CC(C)C(=N)F, barrier 342 ± 3 kJ/mol
* CCC.N=C(F)C1=CN1, barrier 452 ± 3 kJ/mol

---

CC1=C(N)NC(C)OC1
* C=C(C)C(=N)N.CC=O, barrier 157 ± 3 kJ/mol  (retro-[4+2] cycloaddition)
* CC1=C([NH3+])[N-]C(C)OC1, barrier 245 ± 3 kJ/mol  ([1,3] hydrogen shift)
* CC1=C([NH-])[NH2+]C(C)OC1, barrier 258 ± 3 kJ/mol  ([1,3] hydrogen shift)
* C/C=N/C(N)=C(/C)CO, barrier 258 ± 3 kJ/mol
* C=CN/C(N)=C(/C)CO, barrier 291 ± 3 kJ/mol
* C[C@@H]1CO[C@@H](C)N=C1N, barrier 322 ± 3 kJ/mol
* C=COCC(C)=C(N)N, barrier 356 ± 3 kJ/mol